Easiest calculated reactions found for N#C/C=C\C=O, by partner (electronic energies, gas phase; relative to separate molecules; ±0.03 eV)

furan: N#C[C@H]1[C@@H](C=O)[C@H]2C=C[C@@H]1O2, barrier 0.79 eV, ΔE -0.47 eV
formonitrile oxide: N#C[C@H]1ON=C[C@H]1C=O, barrier 0.46 eV, ΔE -1.54 eV
hydrogen fluoride: N#CC(F)/C=C\O, barrier 1.34 eV, ΔE 0.04 eV
phosphaethene: O=CC1C=C=NPC1, barrier 0.97 eV, ΔE -0.13 eV
methylamine: CNC(C#N)/C=C\O, barrier 0.65 eV, ΔE -0.63 eV
silane: N#CC/C=C\O[SiH3], barrier 1.42 eV, ΔE -1.89 eV
methyl azide: CN1N=N[C@H](C=O)[C@@H]1C#N, barrier 0.69 eV, ΔE -0.88 eV
aniline: N#C[C@H]1C=CO[C@H]2C=C(N)C=C[C@@H]12, barrier 1.47 eV, ΔE 0.17 eV
ozone: N#C[C@H]1OOO[C@H]1C=O, barrier 0.33 eV, ΔE -1.93 eV